Calculated reaction path (gas phase, no zero-point energy; ±0.6 kcal/mol)

CC(N)ONC=O → CC(N)O/N=C\O

Reactant (Å):
C 0.9 -1.4 1.0
C 0.4 -0.2 0.3
N 1.4 0.6 -0.3
O -0.5 -0.7 -0.6
N -1.2 0.3 -1.3
C -2.2 1.0 -0.6
O -2.7 0.6 0.5
H 1.6 -1.1 1.8
H 1.5 -2.0 0.3
H 0.1 -2.0 1.5
H -0.2 0.4 1.0
H 2.1 0.1 -0.7
H 1.7 1.4 0.3
H -0.6 0.9 -1.8
H -2.6 1.8 -1.2

Transition state (Å), 32.1 kcal/mol above it:
C 0.9 -1.5 1.0
C 0.0 -0.4 0.4
N 0.9 0.7 -0.0
O -0.6 -0.9 -0.7
N -1.2 0.1 -1.7
C -1.8 1.1 -1.1
O -1.8 1.5 0.1
H 1.4 -1.2 1.8
H 1.6 -1.9 0.2
H 0.2 -2.4 1.3
H -0.7 -0.0 1.1
H 1.7 0.4 -0.6
H 1.2 1.3 0.8
H 0.2 1.3 -0.6
H -2.2 1.7 -1.9

Product (Å), at 4.0 kcal/mol:
C 1.0 -1.7 0.5
C 0.1 -0.5 0.4
N 0.8 0.7 0.7
O -0.4 -0.6 -0.9
N -1.8 -0.0 -0.9
C -1.8 1.2 -1.2
O -0.7 2.1 -1.3
H 1.5 -1.7 1.5
H 1.8 -1.6 -0.3
H 0.5 -2.6 0.4
H -0.7 -0.6 1.1
H 1.8 0.7 0.6
H 0.6 1.1 1.6
H -0.0 1.7 -0.8
H -2.7 1.7 -1.4

Bond lengths, start to saddle to product (Å; atoms in order): N5–H14 1.01, 2.13, 2.46; O7–H14 3.13, 2.23, 0.99


CCC/C(C)=C/CS → C=CC(=C)CCC.S (loss of hydrogen sulfide)

Reactant (Å):
C 2.1 -2.5 0.2
C 1.5 -1.2 -0.0
C -0.0 -1.2 0.2
C -0.7 0.1 -0.1
C -2.2 0.1 0.1
C -0.1 1.3 -0.5
C -0.8 2.6 -0.7
S -0.8 3.6 0.8
H 1.6 -3.3 -0.4
H 1.9 -2.8 1.3
H 3.2 -2.5 0.1
H 1.9 -0.4 0.6
H 1.7 -0.9 -1.1
H -0.5 -1.9 -0.4
H -0.2 -1.5 1.2
H -2.5 0.8 0.9
H -2.6 -0.9 0.4
H -2.8 0.4 -0.8
H 1.0 1.3 -0.6
H -0.3 3.1 -1.5
H -1.8 2.4 -1.0
H 0.5 3.6 1.0

Transition state (Å), 51.6 kcal/mol above it:
C 2.1 -2.5 0.4
C 1.5 -1.2 -0.1
C 0.0 -1.1 0.1
C -0.7 0.1 -0.4
C -2.1 0.3 -0.0
C 0.0 1.2 -0.9
C -0.6 2.4 -1.0
S -1.9 2.8 1.6
H 1.7 -3.4 -0.2
H 1.9 -2.7 1.4
H 3.2 -2.6 0.3
H 2.0 -0.4 0.5
H 1.8 -1.0 -1.1
H -0.4 -2.0 -0.5
H -0.2 -1.3 1.1
H -2.0 1.2 0.8
H -2.5 -0.6 0.4
H -2.7 0.8 -0.7
H 1.1 1.2 -1.0
H 0.0 3.3 -1.3
H -1.6 2.6 -1.1
H -0.7 3.3 1.4

Product (Å), at 16.9 kcal/mol:
C 2.1 -2.4 0.5
C 1.4 -1.3 -0.4
C 0.1 -0.8 0.3
C -0.6 0.3 -0.6
C -1.7 -0.0 -1.3
C 0.1 1.6 -0.6
C -0.5 2.7 -0.8
S -2.2 1.6 2.5
H 1.4 -3.2 0.7
H 2.3 -2.0 1.5
H 3.0 -2.8 0.0
H 2.1 -0.5 -0.5
H 1.1 -1.8 -1.3
H -0.6 -1.6 0.4
H 0.3 -0.4 1.3
H -2.4 0.8 1.4
H -2.2 -1.0 -1.2
H -2.1 0.7 -1.9
H 1.2 1.6 -0.5
H -0.0 3.7 -0.8
H -1.6 2.8 -0.8
H -1.2 2.3 2.0

Changing bonds at start, saddle and product (Å; atoms numbered as listed): C5–H16 1.09, 1.23, 2.92; C7–S8 1.83, 3.01, 3.89; S8–H16 3.32, 1.85, 1.34


CC1=C(C(C)Cl)C1=O → CC#CC(C)Cl.[C-]#[O+] (retro-[2+1] cycloaddition)

Reactant (Å):
C 0.0 1.4 2.1
C 0.2 0.2 1.3
C -0.1 -0.5 0.2
C -0.8 -0.3 -1.1
C 0.2 -0.6 -2.3
Cl -1.5 1.3 -1.3
C 0.7 -1.1 1.2
O 1.3 -2.1 1.5
H -0.5 1.2 3.1
H -0.6 2.2 1.6
H 1.0 1.8 2.3
H -1.6 -1.1 -1.2
H 1.0 0.2 -2.2
H 0.7 -1.6 -2.2
H -0.2 -0.5 -3.2

Transition state (Å), 34.3 kcal/mol above it:
C 0.5 1.3 2.3
C 0.2 0.3 1.2
C -0.5 0.4 0.1
C -0.9 -0.3 -1.1
C 0.2 -0.5 -2.1
Cl -2.2 0.7 -2.0
C 0.3 -1.0 0.9
O 0.4 -2.2 0.7
H 0.1 0.9 3.3
H 0.1 2.2 2.1
H 1.6 1.3 2.4
H -1.4 -1.2 -0.9
H 0.7 0.5 -2.3
H 0.9 -1.2 -1.7
H -0.2 -0.9 -3.0

Product (Å), at -4.4 kcal/mol:
C 0.4 1.4 2.3
C 0.0 0.8 1.0
C -0.3 0.3 -0.0
C -0.6 -0.3 -1.3
C 0.4 -0.0 -2.4
Cl -2.3 0.3 -1.8
C -0.1 -2.4 2.0
O -0.5 -2.9 1.1
H -0.1 0.9 3.1
H 0.2 2.4 2.3
H 1.5 1.2 2.5
H -0.8 -1.4 -1.2
H 0.5 1.1 -2.5
H 1.4 -0.4 -2.1
H 0.1 -0.5 -3.3

Bond lengths, start to saddle to product (Å; atoms in order): C2–C7 1.43, 1.35, 3.36; C3–C7 1.43, 1.81, 3.42